Retro-[4+2] cycloaddition, calculated (electronic energies, gas phase; products apart; closed-shell steps only; from a machine-learned potential)

(barrier, reaction energy; kJ/mol)
CC1=CCCOC1CCl | C=C/C(C)=C\CCl.C=O | 247 ± 3 | +132 ± 3
FC1=CCCCO1 | C=C.C=CC(=O)F | 187 ± 2 | +65 ± 2
CC1=C(O)CCCC1 | C=C.C=C(C)C(=C)O | 289 ± 2 | +186 ± 1
C1=CP2OCC1CS2 | C1=CCOP=C1.C=S | 206 ± 2 | +220 ± 2
C/N=C1/CC=C=CO1 | C#CC=C.CN=C=O | 142 ± 2 | -66 ± 2
CC1=CC(C)(Cl)C(C)(C)CC1 | C=C(C)/C=C(\C)Cl.C=C(C)C | 308 ± 3 | +194 ± 3
C=C[C@@]1(C)NNC=C[C@@H]1C | C/C=C\C=N.C=CC(C)=N | 203 ± 3 | +12 ± 3
CC1=NCC(=O)OC1=O | C=NC(C)=C=O.O=C=O | 233 ± 3 | +98 ± 3
BrC1=CC2COP1N2 | Brc1cc[nH]p1.C=O | 121 ± 2 | +60 ± 2
CC1CC=C=C(S)O1 | C=CC#CS.CC=O | 172 ± 2 | +17 ± 2